Substituent effects on [R]C=N with hydroxylamine (addition), calculated (gas phase, electronic energies; relative to separate molecules; closed-shell steps only; lowest routes found; ±0.5 kcal/mol)

R = propynyl: CC#CC=N.NO → CC#CC(N)NO

| R | barrier relative to R = H (kcal/mol) | reaction energy (kcal/mol) |
|---|---|---|
| ethyl | -1 | -18 |
| cyano | -1 | -21 |
| trifluoromethyl | -6 | -23 |
| propynyl | -1 | -17 |
| tert-butyl | -1 | -18 |
| H | 0 | -22 |
| methoxy | 0 | -11 |
| methoxymethyl | -4 | -20 |
(R = H: 41 kcal/mol)